Isomers by computed energy, kJ/mol (electronic energies, gas phase; best shapes found; machine-learned potential)

| isomer | energy |
|---|---|
| C=CCC(C)([O-])O | 0 |
| [CH2-]/C=C/C(C)(O)O | 68 ± 1 |
| C=[C-]CC(C)(O)O | 102 ± 1 |
| CC1(O)C[CH-]CO1 | 117 ± 2 |
| C=CCC([CH2-])(O)O | 133 ± 1 |

---

| isomer | energy |
|---|---|
| CC([O-])(O)COc1ccccc1 | 0 |
| CC(O)(O)[CH-]Oc1ccccc1 | 117 ± 2 |
| [CH2-]C(O)(O)COc1ccccc1 | 146 ± 2 |

---

| isomer | energy |
|---|---|
| CC1=C(C)C(=O)C(=C=S)P1 | 0 |
| CC1=C(C)C(=O)C(C=S)=P1 | 14 ± 3 |
| CC1=PC(=C=S)C(O)=C1C | 19 ± 3 |
| CC1=C(C)P2C(=S)C2C1=O | 36 ± 3 |
| CC1=C([O-])C(C#[S+])=PC1C | 155 ± 9 |

---

| isomer | energy |
|---|---|
| C=COC1=CCC(C)(Cl)CN1 | 0 |
| C=COC#CCC(C)(Cl)CN | 179 ± 3 |
| C[C@H]1OC1=C=C[C@@](C)(Cl)CN | 192 ± 3 |
| CC(Cl)(CN)CC1=[C-][O+]=CC1 | 248 ± 3 |

---

| isomer | energy |
|---|---|
| S=C1OC2CNCP2S1 | 0 |
| C=NCC1OC(=S)SP1 | 72 ± 3 |
| S[C@]12O[C@@H]3CN1CP3S2 | 86 ± 3 |

---

| isomer | energy |
|---|---|
| C/C(OCCl)=C(\C#N)CCl | 0 |
| N#C[C@]1(Cl)CC[C@H]1OCCl | 43 ± 3 |
| N#C[C@]1(CCl)C[C@H]1OCCl | 53 ± 3 |

---

| isomer | energy |
|---|---|
| C/C=C1\N[C@]2(N)C[C@@H]2S1 | 0 |
| CC(=C=N)C/C(N)=C\S | 32 ± 3 |
| C=C(N)C(S)C(C)=C=N | 40 ± 3 |
| CC#CNC(C)(N)C=S | 104 ± 3 |
| C[C@H]1[C]N[C@]2(N)C[C@@H]2S1 | 142 ± 3 |
| CC#CN[C@]1(N)C[C@@H]1S | 143 ± 3 |

---

| isomer | energy |
|---|---|
| C[C@H]1CCO[C@]12CC=NS2 | 0 |
| CC1CCO/C1=C/C=N\S | 59 ± 3 |
| CC(C#C/C=N\S)CCO | 184 ± 3 |

---

| isomer | energy |
|---|---|
| CP(C)(=O)c1cccc([SiH3])c1 | 0 |
| C=P(C)(O)c1cccc([SiH3])c1 | 151 ± 3 |
| CP(C)(=O)C1=CC=C[C@H]2[SiH2][C@@H]12 | 158 ± 3 |

---

| isomer | energy |
|---|---|
| C=C1SCC=CN1C | 0 |
| CN1C=CCC12CS2 | 7 ± 2 |
| C=C/C=[N+](/C)C(=C)[S-] | 128 ± 2 |